[3,3] sigmatropic shift: 12 computed examples (gas phase, no zero-point energy; closed-shell steps only; machine-learned potential, ±0.6 kcal/mol)

(reaction energy, barrier; kcal/mol)
C=NC(=O)OC(C)=S>>CC(=O)SCN=C=O  -23  14
N#COC(O)(Cl)N=O>>O=C=NO/N=C(\O)Cl  6  26
C#CC(N=C)C(C)(C)N=C=C>>C#C/C=N\CC(=C)N=C(C)C  -12  29
C=C=C1[C@H](C)[C@H]1N=C>>CC1C#CCCN=C1  -8  29
C=C[C@H](C)[C@@H](C)N=C>>C/C=C/CC/N=C/C  -5  30
C=CCOC1=CC1C>>C=CC[C@H]1C(=O)[C@@H]1C  -32  30
C=C(C)C1(N=C=S)CN1>>C/C(CSC#N)=C1/CN1  11  32
C#C[C@H](C)[C@@H]1C(=S)[C@@H]1N>>CC=C=CSC1=CC1N  11  38
C=NCC(C)C(=C)O>>C=NCC/C(O)=C\C  2  42
C=C=NC(=S)C(C)=C=O>>C=C(N=C=S)OC#CC  22  48
C=NN(S)C(=O)C#N>>O=C=C=NC/N=N\S  51  61
C=C1CCC(=O)C(=C)C1>>C=C=C1CCC(=C)CO1  38  73